[1,3] shift of a group, calculated (gas phase, electronic energies; closed-shell steps only)

barrier, reaction energy in kcal/mol
- C1=NSC2PCSC=12 → N#C[C@@]12SCP[C@@H]1S2: 2.2 ± 2.1, -60.5 ± 2.1
- NC#CN1CCCO1 → NC1=C=NCCCO1: 32.5 ± 2.1, -31.7 ± 0.6
- C=C([O-])Oc1ccccc1 → O=C([O-])Cc1ccccc1: 33.0 ± 0.4, -30.6 ± 0.4
- N=c1sn(O)c(N)c1CO → N=C1SC1(CO)/C(N)=N/O: 33.6 ± 2.2, 4.1 ± 0.7
- C=CC1C=C1OC → COC1=CCC=C1: 37.1 ± 2.0, -54.9 ± 0.3
- C=NC1(Br)[C@@H](C)[C@@H]1C → C[C@@H]1C(=NCBr)[C@H]1C: 41.4 ± 0.7, 9.7 ± 0.6
- CC(C)(N)C(=S)NS → CC(C)(N)C(=N)SS: 41.9 ± 0.6, -6.0 ± 0.6
- C/C=C(\NS)C(C)C → CC(C)C(=N)C(C)S: 46.5 ± 2.1, -16.4 ± 0.6
- F/C(Cl)=C(/F)C1(Br)CC1 → FC(=C1CC1)C(F)(Cl)Br: 53.4 ± 2.1, 8.6 ± 0.6
- CC#CO/C=C(/C)O → CC(=C=O)/C=C(/C)O: 53.5 ± 2.1, -41.3 ± 0.3
- C=C1SCC1(C)C=O → CC1=C(CC=O)SC1: 54.3 ± 0.6, 1.7 ± 0.6
- CCNC1=CO[C@@H](C)[C@H]1C → CCN[C@@]1(C=O)[C@H](C)[C@@H]1C: 56.5 ± 2.1, 10.2 ± 0.8
- F/C(Cl)=C(/F)C1(Br)CC1 → FC1=C(Br)CCC1(F)Cl: 57.9 ± 0.7, -32.2 ± 0.6
- NC1OCC(O)=C1F → NC1(O)COC=C1F: 75.3 ± 0.6, 3.0 ± 0.6
- C#CC(C)C(N)=O → CC=C=CC(N)=O: 79.3 ± 0.5, -3.1 ± 0.5